Isomers by computed energy, kcal/mol (gas phase, electronic energies; best shapes found)

CCC(P)C#N < CCCN=C=P < [C-]#[N+]C(P)CC < CCC1PC1=N < CC[C@@H]1[C@H]2PN12 < CCC1N=C1P
0.0, 18.1 ± 0.4, 23.0 ± 0.4, 24.7 ± 0.4, 36.3 ± 0.4, 37.6 ± 0.4

CO[C@@]1(O)C(=C=NN)[C@@H]1C ≈ CO[C@@]1(O)C(=C=NN)[C@H]1C < C=CC(O)(C#CNN)OC < CO[C@@]1(O)[C@H]2C[C@@]21[C]NN
0.0, 0.0, 1.1 ± 0.7, 25.8 ± 0.7

C[SiH](F)Br < F[SiH2]CBr < FC[SiH2]Br
0.0, 40.8 ± 0.3, 64.4 ± 0.3

NC1C=[O+][Si-](Cl)C1 < N/C=C/[O+]=[Si-]\CCl < N/C=C1/O[SiH]1CCl < NC/C=[O+]/[Si-]=C/Cl
0.0, 28.1 ± 0.5, 33.6 ± 0.5, 63.1 ± 0.5

N[C@@H]1C[C@H](C=O)C(=O)O1 < N=CCC(C=O)C(=O)O < N/C=C/C(=C\O)C(=O)O < N/C=C/C(C=O)C(=O)O
0.0, 10.4 ± 0.6, 10.8 ± 0.6, 12.9 ± 0.6

N/C(O)=C(\S)C(=O)P < NC(O)C(=S)C(O)=P < NC(O)C(=S)C(=O)P < N[C@@H](O)[C@@]1(S)PC1=O
0.0, 25.2 ± 0.6, 26.4 ± 0.6, 39.0 ± 0.6

CS(=O)COCOCC(=O)O < C[S+](O)[CH-]OCOCC(=O)O < [CH2-][S+](O)COCOCC(=O)O ≈ CS(=O)COCOC=C(O)O
0.0, 27.4 ± 0.8, 30.2 ± 0.8, 30.2 ± 0.8

C=C/C=C\OB(O)O < C=C/C(=C/O)B(O)O < C=CC(C=O)B(O)O
0.0, 19.3 ± 0.6, 21.1 ± 0.6

NC1CNC(=O)S1 < NC1CN=C(O)S1 < CNC(=O)SC=N < NC(S)CN=C=O < N=CCNC(=O)S < N/C=C/NC(=O)S
0.0, 12.7 ± 0.5, 15.7 ± 0.5, 16.4 ± 0.5, 16.7 ± 0.5, 17.8 ± 0.5

ClC1C=CCO1 < O=CC/C=C/Cl < C=CC(Cl)C=O < O/C=C/C=C/Cl < Cl[C@@H]1O[C@H]2C[C@@H]12
0.0, 3.9 ± 0.4, 5.0 ± 0.4, 6.6 ± 0.4, 32.5 ± 0.4